Easiest reactions found, calculated (gas phase, electronic energies; reactants and products apart; closed-shell steps only; from a machine-learned potential)

product, barrier, reaction energy (eV)

From COc1ccc(CC#N)cc1.N
COc1ccc(CC(=N)N)cc1	2.40 ± 0.04	-0.46 ± 0.04  (addition)
CO[C@@H]1C=C[C@](N)(CC#N)C=C1	2.84 ± 0.04	1.04 ± 0.04  (addition)
COC1=CCC(N)(CC#N)C=C1	3.16 ± 0.04	0.62 ± 0.04  (addition)


From F.N#CCc1ccc(F)cc1
N=C(F)Cc1ccc(F)cc1	2.00 ± 0.03	-0.18 ± 0.03  (addition)
N#CC[C@H]1C=CC(F)=C[C@@H]1F	2.70 ± 0.03	0.90 ± 0.03  (addition)
N#CCC1(F)C=CC(F)=CC1	2.72 ± 0.03	0.84 ± 0.03  (addition)
N#CCC1=CC=C(F)CC1F	2.79 ± 0.03	0.80 ± 0.03  (addition)
N#CCC1=CC=C(F)C(F)C1	2.86 ± 0.03	0.87 ± 0.03  (addition)
N#CCC1C=CC(F)(F)C=C1	2.92 ± 0.03	0.61 ± 0.03  (addition)
N#CCC1=C[C@H](F)[C@@H](F)C=C1	3.18 ± 0.03	0.99 ± 0.03  (addition)


From BO.CC#N
C/C=N/BO	0.93 ± 0.02	-1.19 ± 0.02  (addition)
B/N=C(/C)O	1.27 ± 0.02	0.16 ± 0.02
N#CCBO.[H][H]	1.95 ± 0.02	0.11 ± 0.02
BOC(C)=N	2.25 ± 0.02	-0.08 ± 0.02  (addition)


From CC(=O)CCC#N.CP(C)C
C/N=C(/CCC(C)=O)P(C)C	3.35 ± 0.03	0.18 ± 0.03
CC(=O)CCC(=N)CP(C)C	3.63 ± 0.04	-0.39 ± 0.03  (addition)
CC(CCC#N)OCP(C)C	3.66 ± 0.09	0.13 ± 0.03  (addition)